Isomers by computed energy, kcal/mol (electronic energies, gas phase; best shapes found; machine-learned potential, ±0.8 kcal/mol)

CC(=O)/C=N/OC(=O)CC1CC1  0.0
O=C(CC1CC1)O/N=C/C1CO1  28.6
O=C(CC1CC1)ON=C=CCO  32.5

O=CNOC(=O)CO  0.0
O=C(CO)O/N=C\O  0.9
O/C=N\O/C(O)=C\O  26.8

C=CN(C)C(=O)CN  0.0
C=C1OC(CN)N1C  31.2
C=C([O-])/[N+](C)=C\CN  37.8

CC#CCC(=O)O/N=C/C(F)(F)F  0.0
CC1=C=CC(=O)ONC1C(F)(F)F  3.3
C=C=C1CC1(O)O/N=C/C(F)(F)F  40.0
CC1=C=CC(O/N=C/C(F)(F)F)O1  49.8